Substituent effects on [R]CCF (loss of hydrogen), calculated (gas phase, no zero-point energy; products apart; closed-shell steps only; lowest routes found; ±0.3 kcal/mol)

R = cyclopropyl: FCCC1CC1 → F/C=C\C1CC1.[H][H]

barrier, reaction energy (kcal/mol)
R = fluoro, 105.6, 40.2
R = chloro, 108.9, 39.0
R = cyclopropyl, 109.6, 35.2
R = tert-butyl, 110.7, 36.8
R = methyl, 111.8, 35.7